Isomers by computed energy, kJ/mol (gas phase, electronic energies; best shapes found; from a machine-learned potential, ±3 kJ/mol)

| isomer | energy |
|---|---|
| C=N/C=N/C(C)(S)CC | 0 |
| CCC(C)(S)N1C=NC1 | 47 |
| CCC(C)([S-])[NH+]1C=NC1 | 160 |

| isomer | energy |
|---|---|
| C/C=C(\N)C[SiH](O)OC=O | 0 |
| C/C=C(/N)C[SiH](O)OC=O | 7 |
| N[C@@]12CCO[C@@H]1O[Si@H](O)C2 | 21 |
| C=C[C@@H](N)C[Si@@H](O)OC=O | 39 |
| C=C[C@@]1(N)C[Si@@H](O)O[C@H]1O | 56 |
| C=CC(N)(C=O)C[SiH](O)O | 63 |
| C[C@@H]1O[Si@@H]2C[C@@]1(N)[C@H](O)O2 | 64 |
| C=CC(=N)[C@H](O)O[Si@@H](C)O | 85 |
| C=C[C@](C)(N)[C@H](O)O[SiH]=O | 179 |